Isomers by computed energy, kcal/mol (electronic energies, gas phase; best shapes found; from a machine-learned potential, ±0.7 kcal/mol)

CC/C=C\C(=O)N(C)C < CCC=C=C(O)N(C)C < CCC=C=C([O-])[NH+](C)C
0.0, 38.0, 54.1

C=C/C(CC)=N\O < CCC1=NOC1C < C/C=C(\CC)N=O
0.0, 9.3, 11.9

SC1=NOC=CC1NCCl ≈ S=C1NOC=CC1NCCl < SC1=NOC[C@@H]2[C@H]1N2CCl
0.0, 0.0, 16.4

COC(=O)O[SiH2]/C(Br)=C\N < COC(=O)O/C(=C\N)[SiH2]Br < COC(=O)O[C@@]1(Br)[SiH2][C@H]1N < CO[C@]1(O)N[C@@H]2[SiH2][C@]2(Br)O1
0.0, 2.0, 65.5, 75.0